Easiest reactions found, calculated (gas phase, no zero-point energy; closed-shell steps only; from a machine-learned potential)

product, reaction energy, barrier (kcal/mol)

COn1[nH]nc(C)n(C)o1
C/N=C(C)/N=[NH+]\N([O-])OC	-2.6 ± 0.8	3.4 ± 0.7  (ring opening)
C/N=C(C)\N=[NH+]/N([O-])OC	1.8 ± 0.8	36.0 ± 0.8  (ring opening)


C=C1C(Cl)N1C
C/N=C1\CC1Cl	-3.8 ± 0.4	35.3 ± 2.1  ([1,3] shift of a group)
C/N=C1/CC1Cl	-4.1 ± 0.4	36.6 ± 2.0  ([1,3] shift of a group)
C=C(Cl)/C=N\C	-22.0 ± 0.4	51.9 ± 0.4
[CH2-][N+]1=C(C)C1Cl	26.5 ± 0.4	55.6 ± 0.4  ([1,4] hydrogen shift)
C=CC(Cl)N=C	-23.2 ± 0.4	57.2 ± 0.5
C=C(Cl)/C=N/C	-26.3 ± 0.4	57.3 ± 0.4
CN1C=C1CCl	30.4 ± 0.4	61.7 ± 0.4  ([1,3] shift of a group)


S=C1C=C(Br)CN1C#CBr
S=C1C=CC(Br)N1C#CBr	-0.7 ± 0.7	55.8 ± 0.7
S=C=C/C(Br)=C\NC#CBr	31.6 ± 0.7	73.8 ± 0.7
Sc1cc(Br)cn1C#CBr	1.7 ± 0.7	78.7 ± 0.7  ([1,5] hydrogen shift)